Calculated start, saddle point and product (electronic energies, gas phase; ±0.6 kcal/mol)

NC1=CCCC1O → N[C@]12CCC[C@H]1O2

16
reactant, positions in Å
N 0.124 -1.751 1.527
C -0.030 -0.832 0.496
C -0.905 -0.814 -0.519
C -0.680 0.357 -1.436
C 0.656 0.943 -0.937
C 0.883 0.363 0.463
O 0.568 1.259 1.534
H -0.677 -2.340 1.686
H 0.433 -1.321 2.385
H -1.699 -1.535 -0.661
H -1.498 1.079 -1.371
H -0.614 0.059 -2.483
H 0.678 2.030 -0.911
H 1.463 0.610 -1.589
H 1.924 0.096 0.638
H -0.372 1.449 1.479

16
transition state, 55.3 kcal/mol above the reactant
N 0.304 -1.834 1.294
C 0.064 -0.773 0.560
C -1.114 -0.373 -0.119
C -0.676 0.518 -1.291
C 0.754 0.967 -0.889
C 0.885 0.508 0.570
O 0.095 1.251 1.424
H -0.385 -2.558 1.402
H 1.086 -1.831 1.926
H -1.994 -0.998 -0.170
H -1.353 1.361 -1.405
H -0.667 -0.033 -2.230
H 0.886 2.045 -0.942
H 1.501 0.485 -1.524
H 1.920 0.374 0.911
H -1.053 0.543 0.786

16
product, 8.1 kcal/mol relative to the reactant
N 0.110 -1.572 1.676
C 0.013 -0.464 0.808
C -1.059 -0.473 -0.251
C -0.680 0.702 -1.169
C 0.849 0.833 -1.053
C 1.140 0.324 0.334
O 0.245 0.870 1.329
H -0.737 -1.675 2.218
H 0.880 -1.456 2.320
H -1.009 -1.426 -0.778
H -1.149 1.613 -0.806
H -1.004 0.543 -2.195
H 1.196 1.854 -1.204
H 1.360 0.193 -1.775
H 2.154 0.155 0.674
H -2.057 -0.369 0.173

Changing bonds at start, saddle and product (Å; atoms numbered as listed): O7-H16 0.96, 1.49, 2.86; C2-O7 2.41, 2.20, 1.45; C3-H16 3.07, 1.29, 1.09


CC(P)=C=CCC(C)O → CC(=P)/C=C/CC(C)O ([1,3] hydrogen shift)

22
reactant, positions in Å
C 0.666 -3.081 0.051
C 1.363 -1.847 0.566
P 2.638 -2.128 1.854
C 1.039 -0.638 0.190
C 0.725 0.585 -0.162
C -0.314 1.419 0.538
C -1.632 1.489 -0.231
C -1.489 2.135 -1.589
O -2.582 2.274 0.484
H 1.383 -3.747 -0.432
H -0.105 -2.820 -0.669
H 0.209 -3.633 0.874
H 3.214 -0.841 1.818
H 3.619 -2.702 1.011
H 1.220 1.017 -1.025
H -0.505 0.999 1.528
H 0.053 2.439 0.675
H -2.012 0.469 -0.354
H -0.824 1.554 -2.226
H -1.087 3.142 -1.481
H -2.461 2.202 -2.073
H -2.703 1.884 1.352

22
transition state, 46.1 kcal/mol above the reactant
C 0.974 -3.183 -0.522
C 1.400 -2.101 0.411
P 2.432 -2.174 1.867
C 0.950 -0.825 0.506
C 0.531 0.296 -0.108
C -0.189 1.401 0.603
C -1.593 1.644 0.049
C -1.579 2.191 -1.360
O -2.278 2.610 0.838
H 1.855 -3.698 -0.910
H 0.403 -2.783 -1.358
H 0.365 -3.928 -0.010
H 1.752 -0.631 1.676
H 3.684 -2.570 1.290
H 0.812 0.453 -1.144
H -0.268 1.145 1.662
H 0.365 2.342 0.533
H -2.141 0.696 0.066
H -1.102 1.493 -2.046
H -1.034 3.135 -1.382
H -2.596 2.372 -1.701
H -2.329 2.282 1.738

22
product, -16.3 kcal/mol relative to the reactant
C 2.125 -1.886 -0.933
C 1.910 -1.658 0.535
P 2.563 -2.604 1.777
C 1.077 -0.537 0.944
C 0.474 0.326 0.110
C -0.396 1.449 0.576
C -1.883 1.213 0.303
C -2.206 1.133 -1.172
O -2.656 2.293 0.818
H 2.759 -2.749 -1.108
H 2.592 -1.011 -1.389
H 1.170 -2.044 -1.438
H 0.947 -0.400 2.014
H 3.258 -3.525 0.952
H 0.595 0.205 -0.961
H -0.256 1.588 1.651
H -0.114 2.384 0.084
H -2.181 0.278 0.791
H -1.707 0.283 -1.634
H -1.887 2.047 -1.672
H -3.280 1.021 -1.309
H -2.488 2.361 1.760

Changing bonds at start, saddle and product (Å; atoms numbered as listed): P3-H13 1.41, 1.70, 2.74; C4-H13 2.72, 1.43, 1.09


S=CC[C@H]1C[C@@H]1Cl → C=CC(Cl)CC=S

14
reactant, positions in Å
S -0.554 1.670 -3.077
C 0.067 1.374 -1.618
C -0.692 0.846 -0.441
C -0.170 -0.518 -0.054
C 1.062 -0.641 0.810
C -0.287 -0.972 1.362
Cl -0.679 -2.649 1.686
H 1.133 1.528 -1.448
H -0.547 1.530 0.401
H -1.754 0.806 -0.676
H -0.296 -1.290 -0.801
H 1.531 0.266 1.167
H 1.729 -1.467 0.620
H -0.737 -0.310 2.085

14
transition state, 54.4 kcal/mol above the reactant
S -0.960 1.841 -2.918
C -0.551 1.678 -1.369
C -1.183 0.700 -0.406
C -0.231 -0.410 -0.148
C 1.747 -1.101 0.816
C 0.455 -0.602 1.056
Cl -0.965 -2.082 1.904
H 0.255 2.277 -0.950
H -1.430 1.201 0.530
H -2.088 0.296 -0.857
H -0.034 -1.106 -0.954
H 2.578 -0.831 1.450
H 1.909 -1.800 0.010
H 0.309 0.112 1.852

14
product, -7.3 kcal/mol relative to the reactant
S -0.856 1.607 -2.736
C -0.525 1.350 -1.177
C -1.318 0.466 -0.265
C -0.484 -0.731 0.194
C 1.966 -0.667 0.597
C 0.730 -0.345 0.970
Cl -1.531 -1.769 1.228
H 0.342 1.829 -0.729
H -1.615 1.035 0.620
H -2.214 0.115 -0.772
H -0.212 -1.347 -0.659
H 2.823 -0.352 1.173
H 2.150 -1.254 -0.293
H 0.554 0.236 1.868

Changing bonds at start, saddle and product (Å; atoms numbered as listed): C4-C5 1.51, 2.31, 2.48; C6-Cl7 1.75, 2.22, 2.68; C4-Cl7 2.80, 2.75, 1.80